Calculated reactions, lowest barriers found (gas phase, no zero-point energy; relative to separate molecules; ±0.6 kcal/mol)

{"reactant": "CC(=C=O)C1CO1.CN", "reactions_kcal_mol": [{"product": "CNC(=O)[C@H](C)[C@@H]1CO1", "barrier": 35, "reaction_energy": -45, "type": "addition"}]}